Calculated reaction energies (gas phase, electronic energies; relative to separate molecules; products apart, ions in contact; closed-shell steps only)

product, reaction energy (kJ/mol)

CS(=O)(=O)CC(CC=O)S(C)(=O)=O
C=S(=O)(O)C(CC=O)CS(C)(=O)=O	196 ± 4  ([1,3] hydrogen shift)
CS(=O)(=O)CC(CC=O)=S(C)(=O)O	158 ± 4  ([1,3] hydrogen shift)

C[C@@]1(S)N2C[C@@]21C
C=N/C(C)=C(/C)S	-100 ± 2
C=C(C)/N=C(\C)S	-121 ± 2
CC1=NCC1(C)S	-92 ± 2
CC(=S)C1(C)CN1	-76 ± 2
CC(=S)N1CC1C	-81 ± 2
C=C1CNC1(C)S	-48 ± 2

NN(F)F.[SiH3]/C=C/C=S
FC(S)/C=C/[SiH3].N=NF	-186 ± 3
FN(F)NC([SiH3])/C=C\S	-52 ± 3  (addition)
FN(F)NC(S)/C=C/[SiH3]	-53 ± 3  (addition)
FN(F)NS/C=C\C[SiH3]	-32 ± 3  (addition)

CC1CC[SiH2]C1=C=N
C[C@H]1CC[SiH2][C@@H]1C#N	-91 ± 2
C[C@H]1CC[SiH-][C@H]1C#[NH+]	214 ± 9  ([1,2] hydrogen shift)
C.N#CC1=CCC[SiH2]1	-17 ± 2  (loss of methane)
C=C[SiH2]/C(C=N)=C/C	54 ± 2

C=C(C#CC(O)SN)CC
C=C(C#CC=[OH+])CC.N[S-]	169 ± 9  (dissociation)
CCC(=C=C=CO)C[NH2+][S-]	99 ± 3  ([2,5] sigmatropic shift)
C=C(/C=C1/OC1SN)CC	19 ± 3
CC1(C#CC(O)SN)CC1	30 ± 3
C#CC(=C)CC.NSC=O	36 ± 3
CCC(=C=C=CSN)CO	26 ± 3  ([1,5] shift of a group)

CS(=O)(=O)CC(CC=O)OC(F)(F)F
CS1(=O)=CC(OC(F)(F)F)CC(O)O1	161 ± 4
CS(=O)(=O)C/C=C/C=O.OC(F)(F)F	55 ± 4
CS(=O)(=O)/C=C/CC=O.OC(F)(F)F	72 ± 4
CS(=O)(O)=CC(CC=O)OC(F)(F)F	182 ± 4  ([1,3] hydrogen shift)
C=S(=O)(O)CC(CC=O)OC(F)(F)F	198 ± 4  ([1,3] hydrogen shift)
C=S(C)(=O)O.O=C/C=C/OC(F)(F)F	287 ± 4
CS1(=O)(OC(F)(F)F)CC(CC=O)O1	187 ± 4